Addition, calculated barrier and reaction energy (gas phase, electronic energies; relative to separate molecules; closed-shell steps only)

(barrier, reaction energy; eV)
CC(=O)OCS(=O)(=O)Cl.Cl | CC(=O)OCS(=O)(O)(Cl)Cl | 1.37 ± 0.03 | +1.35 ± 0.03
BC.N#CCCS(=O)(=O)Cl | C[BH2-][O+]=S(O)(Cl)=CCC#N | 2.80 ± 0.03 | +1.64 ± 0.03
Br.CC(=O)CCS(=O)(=O)Cl | CC(O)(Br)CCS(=O)(=O)Cl | 0.97 ± 0.03 | -0.44 ± 0.03
COCCS(=O)(=O)Cl.[SiH4] | COCC[SH](=O)(Cl)O[SiH3] | 1.95 ± 0.03 | +0.76 ± 0.03
C=CC1N=C1C.O=C=CP1OS1 | CC1=NC/1=C/CO/C=C\P1OS1 | 2.04 ± 0.04 | +0.28 ± 0.04
C1=CCC=C1.NCS(=O)(=O)Cl | NCS(=O)(O)(Cl)C1C=CC=C1 | 2.22 ± 0.04 | +1.71 ± 0.06
CS(=O)(=O)CS(=O)(=O)Cl.c1ccncc1 | CS(=O)(=O)C=S(=O)(Cl)OC1C=CC=NC1 | 3.06 ± 0.05 | +2.38 ± 0.05
CCCS(=O)(=O)Cl.c1c[nH]cn1 | CCCS(=O)(O)(Cl)n1ccnc1 | 2.28 ± 0.04 | +1.86 ± 0.04
CC(=N)CC=S.COC(O)N=N | CO/C(O)=N\NC(C)(N)CC=S | 1.47 ± 0.04 | -1.34 ± 0.04
C=CCC(=C)C.NCCN=S | C=C/C=C(\C)CSNCCN | 0.40 ± 0.09 | -1.72 ± 0.09
C=P.CCCS(=O)(=O)Cl | CCC(PC)S(=O)(=O)Cl | 2.78 ± 0.03 | -1.28 ± 0.03
C#CCCN=C.NP(F)C=C=O | C=NCC=C=CC(=O)CP(N)F | 1.88 ± 0.04 | -1.19 ± 0.04
C=COC.NC(=O)CS(=O)(=O)Cl | COCCNC(=O)CS(=O)(=O)Cl | 3.20 ± 0.04 | -0.69 ± 0.04
C#N.O=S(=O)(Cl)CS | N=COS(=O)(Cl)=CS | 2.28 ± 0.02 | +1.75 ± 0.02
C1=CCC=C1.O=S(=O)(Cl)CC1CO1 | O=S(Cl)(=CC1CO1)OC1CC=CC1 | 2.57 ± 0.04 | +1.30 ± 0.04